Calculated start, saddle point and product (gas phase, no zero-point energy; ±0.6 kcal/mol)

C[C@@]1(N)C[C@@H]1[C@H](N)F → C[C@@]1(N)C[C@@H]1C=N.F (loss of hydrogen fluoride)

19
reactant, positions in Å
C -1.854 1.175 0.284
C -0.954 -0.019 0.099
N -0.847 -0.950 1.195
C -0.840 -0.622 -1.272
C 0.303 0.174 -0.700
C 1.556 -0.524 -0.290
N 2.246 0.201 0.717
F 2.358 -0.678 -1.447
H -1.849 1.812 -0.600
H -2.882 0.856 0.463
H -1.529 1.772 1.138
H -0.424 -0.495 1.995
H -1.766 -1.270 1.474
H -0.707 -1.692 -1.323
H -1.412 -0.181 -2.076
H 0.465 1.165 -1.109
H 1.352 -1.530 0.064
H 2.445 1.145 0.414
H 3.117 -0.249 0.956

19
transition state, 44.2 kcal/mol above the reactant
C -1.958 1.122 0.423
C -1.024 -0.046 0.252
N -0.970 -1.024 1.312
C -0.774 -0.579 -1.109
C 0.304 0.256 -0.460
C 1.479 -0.430 0.006
N 2.610 0.163 0.261
F 2.258 0.037 -2.071
H -1.902 1.800 -0.427
H -2.987 0.769 0.512
H -1.712 1.684 1.325
H -0.891 -0.564 2.211
H -1.829 -1.559 1.328
H -0.566 -1.633 -1.207
H -1.267 -0.119 -1.953
H 0.458 1.250 -0.843
H 1.350 -1.444 0.367
H 2.823 0.831 -0.492
H 3.378 -0.420 0.548

19
product, 0.6 kcal/mol relative to the reactant
C -1.959 1.032 0.257
C -1.051 -0.172 0.226
N -1.042 -1.033 1.383
C -0.821 -0.860 -1.072
C 0.283 0.002 -0.478
C 1.474 -0.666 0.046
N 2.625 -0.118 -0.035
F 2.731 2.260 -1.098
H -1.859 1.625 -0.651
H -3.000 0.719 0.351
H -1.715 1.672 1.106
H -0.885 -0.490 2.222
H -1.944 -1.481 1.485
H -0.667 -1.929 -1.037
H -1.311 -0.482 -1.956
H 0.467 0.962 -0.939
H 1.325 -1.639 0.510
H 2.776 1.391 -0.704
H 3.353 -0.698 0.368

Changing bonds at start, saddle and product (Å; atoms numbered as listed): C6-F8 1.42, 2.27, 3.38; N7-H18 1.01, 1.03, 1.66; F8-H18 2.61, 1.86, 0.95